Computed reactant, transition state and product (gas phase, no zero-point energy; ±3 kJ/mol)

CSc1cccc(P(C)(C)=O)c1 → C=P(C)(O)c1cccc(SC)c1 ([1,3] hydrogen shift)

25
reactant, positions in Å
C -0.289 -0.011 1.396
C -1.641 -0.326 1.335
C -2.306 -0.313 0.115
C -1.618 -0.007 -1.060
C -0.259 0.305 -0.997
C 0.405 0.312 0.229
P 2.163 0.724 0.213
C 2.320 2.151 1.301
C 2.969 -0.620 1.101
O 2.682 0.947 -1.150
S -2.440 0.045 -2.625
C -3.151 -1.613 -2.674
H 0.217 -0.020 2.352
H -2.182 -0.571 2.238
H -3.365 -0.533 0.077
H 0.295 0.534 -1.897
H 3.376 2.390 1.418
H 1.816 2.996 0.837
H 1.879 1.960 2.279
H 2.551 -0.751 2.099
H 4.031 -0.395 1.179
H 2.843 -1.540 0.533
H -3.878 -1.760 -1.881
H -3.653 -1.702 -3.634
H -2.365 -2.362 -2.608

25
transition state, 241 kJ/mol above the reactant
C -0.486 -0.036 1.481
C -1.836 -0.315 1.305
C -2.390 -0.303 0.031
C -1.592 -0.038 -1.083
C -0.237 0.242 -0.906
C 0.314 0.254 0.375
P 2.059 0.624 0.585
C 2.151 2.199 1.442
C 3.087 -0.591 1.242
O 2.741 0.696 -0.810
S -2.279 0.004 -2.713
C -2.878 -1.694 -2.849
H -0.054 -0.058 2.474
H -2.459 -0.535 2.161
H -3.446 -0.496 -0.103
H 0.393 0.441 -1.762
H 3.197 2.413 1.651
H 1.745 2.981 0.802
H 1.591 2.164 2.374
H 3.655 -0.335 2.130
H 3.455 -0.102 -0.213
H 2.678 -1.596 1.258
H -3.634 -1.908 -2.098
H -3.325 -1.782 -3.836
H -2.052 -2.395 -2.762

25
product, 149 kJ/mol relative to the reactant
C -0.387 -0.380 1.530
C -1.717 -0.722 1.313
C -2.288 -0.561 0.057
C -1.519 -0.083 -1.006
C -0.182 0.248 -0.791
C 0.387 0.110 0.476
P 2.099 0.585 0.770
C 2.162 2.335 1.164
C 2.775 -0.387 1.912
O 2.714 0.694 -0.742
S -2.210 0.168 -2.615
C -2.923 -1.461 -2.931
H 0.062 -0.492 2.507
H -2.317 -1.100 2.128
H -3.331 -0.798 -0.098
H 0.418 0.602 -1.618
H 3.185 2.585 1.444
H 1.875 2.929 0.300
H 1.500 2.541 2.000
H 3.694 -0.093 2.399
H 3.161 -0.130 -0.959
H 2.452 -1.414 1.988
H -3.731 -1.685 -2.240
H -3.323 -1.425 -3.942
H -2.155 -2.227 -2.873

Changing bonds at start, saddle and product (Å; atoms numbered as listed): C9–H21 1.09, 1.58, 2.91; O10–H21 3.01, 1.23, 0.96


C[C@H](F)[C@](C)(O)CNO → C[C@H](F)[C@](C)(O)C[NH2+][O-] ([1,2] hydrogen shift)

21
reactant, positions in Å
C -1.182 -0.758 1.582
C -1.041 -0.930 0.094
F -0.984 -2.312 -0.164
C 0.208 -0.333 -0.563
C 0.154 -0.592 -2.064
O 1.374 -0.928 -0.005
C 0.337 1.170 -0.333
N 0.774 1.484 1.021
O 1.204 2.858 0.984
H -0.291 -1.116 2.091
H -2.044 -1.326 1.925
H -1.315 0.291 1.831
H -1.923 -0.559 -0.431
H -0.009 -1.650 -2.262
H -0.653 -0.027 -2.529
H 1.098 -0.290 -2.513
H 1.274 -1.881 -0.084
H 1.048 1.571 -1.062
H -0.627 1.651 -0.510
H 1.632 0.966 1.178
H 0.705 3.253 1.701

21
transition state, 201 kJ/mol above the reactant
C -1.191 -0.585 1.606
C -1.065 -0.846 0.127
F -1.056 -2.239 -0.054
C 0.200 -0.329 -0.563
C 0.124 -0.634 -2.053
O 1.345 -0.947 0.014
C 0.402 1.174 -0.383
N 0.932 1.520 0.918
O 1.296 2.997 0.939
H -0.290 -0.896 2.129
H -2.039 -1.146 1.991
H -1.362 0.472 1.795
H -1.939 -0.472 -0.411
H -0.064 -1.693 -2.218
H -0.682 -0.068 -2.521
H 1.063 -0.362 -2.527
H 1.222 -1.898 -0.051
H 1.120 1.535 -1.122
H -0.530 1.715 -0.529
H 1.751 0.982 1.169
H 0.500 2.265 1.632

21
product, 84 kJ/mol relative to the reactant
C -1.314 -0.313 1.572
C -1.140 -0.711 0.128
F -1.220 -2.109 0.066
C 0.187 -0.332 -0.535
C 0.152 -0.725 -2.004
O 1.256 -0.990 0.137
C 0.471 1.166 -0.414
N 1.180 1.541 0.834
O 1.255 2.898 0.977
H -0.487 -0.684 2.175
H -2.236 -0.748 1.951
H -1.394 0.770 1.672
H -1.962 -0.325 -0.480
H -0.127 -1.771 -2.115
H -0.573 -0.117 -2.548
H 1.136 -0.568 -2.443
H 1.065 -1.933 0.127
H 1.110 1.513 -1.221
H -0.439 1.762 -0.426
H 2.107 1.110 0.803
H 0.709 1.112 1.631

Changing bonds at start, saddle and product (Å; atoms numbered as listed): O9–H21 0.96, 1.28, 1.98; N8–H21 1.90, 1.12, 1.02